C=C/C=C\[SiH3] with 6 partners: lowest calculated barriers found (gas phase, no zero-point energy; relative to separate molecules; from a machine-learned potential, ±0.6 kcal/mol)

barrier and reaction energy in kcal/mol
isoprene → C=C[C@@H]1CC=C(C)C[C@@H]1[SiH3]   23.9   -37.9
pyrrole → [SiH3]/C=C\[C@@H]1C[C@H]2C=C[C@@H]1N2   26.6   -1.8
imidazole → [SiH3][C@@H]1C=CC[C@H]2NC=N[C@@H]12   32.1   -20.9
hydrogen cyanide → [SiH3]C1C=CCC=N1   30.8   -23.8
hydrogen chloride → [SiH3]C/C=C\CCl   28.2   -15.5
hydrogen sulfide → [SiH3]C/C=C\CS   34.6   -18.5